Calculated relative energies of isomers, kJ/mol (gas phase, electronic energies; best shapes found; ±3 kJ/mol)

C/C=C/C/C(Cl)=N/N < CC/C=C\C(Cl)=N\N < C=CCC/C(Cl)=N/N < N/N=C(\Cl)CC1CC1
0, 3, 6, 31

C=NC1=NOCC2(CS2)SS1 < C=Nc1nocc(CS)ss1 < C=NC(=S)N1OC1C(=S)CS < SC[C@]12CN=C(SS1)N1O[C@@H]12
0, 20, 86, 149

O=C(CBr)C(=O)CCCl < O=C(CCCl)/C(O)=C/Br < O=C(CBr)/C(O)=C/CCl < O=C(CCCl)/C(O)=C\Br < OC1(CCCl)O/C1=C/Br
0, 7, 8, 29, 150

CC1=C(Br)C(=O)CC1 < CC1=C(C(=O)Br)CC1 < C[C@]12C[C@H]1C(=O)[C@@H]2Br < CC(=C=C=O)CCBr < CC1(C(Br)=C=O)CC1 < OC1=C(Br)C2(CC2)C1
0, 88, 141, 162, 168, 208

CCC(=O)C(=O)CSC < CCC(=O)CSCC=O < C/C=C(\O)C(=O)CSC < CCC1(O)O/C1=C/SC < CCC(=O)C1(O)[CH-][S+]1C
0, 10, 17, 146, 241

COC[BH-]1CC[O+]=C1N < COCC1(N)BCCO1 < COCC(=N)BCCO < COCC(=[NH2+])/[BH-]=C\CO
0, 81, 117, 121